Computed reactions, easiest found (gas phase, electronic energies; products apart; ±0.5 kcal/mol)

COC1SC1=O
  COC1OC1=S   ΔE = 14.4 kcal/mol, Ea = 22.8 kcal/mol
  COC=S.[C-]#[O+]   ΔE = -12.1 kcal/mol, Ea = 27.2 kcal/mol
  COC(=O)C=S   ΔE = -17.3 kcal/mol, Ea = 36.2 kcal/mol
  COC(=S)C=O   ΔE = -11.5 kcal/mol, Ea = 48.5 kcal/mol
  CSC(=O)C=O   ΔE = -24.3 kcal/mol, Ea = 49.6 kcal/mol
  COC(S)=C=O   ΔE = 9.9 kcal/mol, Ea = 53.6 kcal/mol

CCC(N)(CCl)/N=C(\O)OC
  CC/C(CCl)=N/C(=O)OC.N   ΔE = 9.7 kcal/mol, Ea = 21.2 kcal/mol
  CCC(N)(CCl)NC(=O)OC   ΔE = -12.8 kcal/mol, Ea = 41.2 kcal/mol
  CC.COC(=O)/N=C(/N)CCl   ΔE = 2.6 kcal/mol, Ea = 60.6 kcal/mol
  CCC(N)(CCl)N(C)C(=O)O   ΔE = -12.3 kcal/mol, Ea = 67.2 kcal/mol
  CC/C(N)=N/C(=O)OC.CCl   ΔE = -1.4 kcal/mol, Ea = 75.8 kcal/mol